Easiest reactions found, calculated (electronic energies, gas phase; reactants and products apart; closed-shell steps only)

Start: C[C@]1(Br)CCC[C@@]1(C)N

| product | reaction energy (kcal/mol) | barrier (kcal/mol) | kind |
|---|---|---|---|
| CC1=CCCC1(C)Br.N | 10.5 ± 0.6 | 69.1 ± 0.6 | loss of ammonia |
| CC(=N)CCCC(C)Br | 9.2 ± 0.6 | 93.2 ± 0.6 |  |
| C[C@@H]1[C@H](N)CC[C@]1(C)Br | 3.4 ± 0.6 | 115.9 ± 0.6 |  |

* * *

Start: C=C1SC=CNP1OCN

| product | reaction energy (kcal/mol) | barrier (kcal/mol) | kind |
|---|---|---|---|
| C=C1SC=CNP1O.C=N | 21.2 ± 0.7 | 41.0 ± 0.7 |  |
| C=C1P=NC=CS1.NCO | 39.1 ± 0.7 | 58.0 ± 0.7 |  |
| C=C=POCN.N=CC=S | 66.2 ± 0.7 | 73.5 ± 0.8 | retro-[4+2] cycloaddition |
| C=C=P(=[NH+]/C=C\[S-])OCN | 62.5 ± 2.1 | 74.1 ± 2.1 | ring opening |
| C#CP(N/C=C\S)OCN | 33.8 ± 0.7 | 79.2 ± 2.1 |  |
| C[C@@]12S[C@@H]1C=NP2OCN | -1.1 ± 0.7 | 79.6 ± 0.7 |  |

* * *

Start: C1=C2CC2N=NC1

| product | reaction energy (kcal/mol) | barrier (kcal/mol) | kind |
|---|---|---|---|
| C=CC1=CC1.N#N | -38.7 ± 0.5 | 8.9 ± 0.5 | retro-[4+2] cycloaddition |
| C=C1C=NN2CC12 | -24.5 ± 0.5 | 21.3 ± 0.6 | [3,3] sigmatropic shift |
| C#CC/C=N/N=C | -6.2 ± 0.5 | 46.8 ± 0.5 |  |
| C1=NN2[C@@H]3C[C@@]32C1 | 6.4 ± 0.5 | 56.4 ± 0.5 |  |

* * *

Start: C/C(O)=C\Br.C=CNCCF

| product | reaction energy (kcal/mol) | barrier (kcal/mol) | kind |
|---|---|---|---|
| CC(=O)[C@@H](Br)[C@H](C)NCCF | -33.5 ± 0.8 | 18.0 ± 0.8 | addition |
| CC(O)(CBr)C/C=N/CCF | -27.9 ± 0.8 | 32.9 ± 0.8 | addition |
| O/C(=C/Br)CCCNCCF | -16.7 ± 0.8 | 90.0 ± 1.1 | addition |

* * *

Start: C=C1NC1C=O.COCN=C=O

| product | reaction energy (kcal/mol) | barrier (kcal/mol) | kind |
|---|---|---|---|
| COCN([C]O)CC1=NC1C=O | 22.7 ± 0.8 | 68.8 ± 0.8 | addition |

* * *

Start: C=C1C=C2N(C=O)CN12

| product | reaction energy (kcal/mol) | barrier (kcal/mol) | kind |
|---|---|---|---|
| C=C=CC1=NCN1C=O | -35.2 ± 0.7 | 13.7 ± 0.6 | ring opening |
| C=C1C=C(/N=C\[O-])[N+]1=C | -27.5 ± 0.7 | 28.3 ± 0.6 | ring opening |
| C=NC(=C)C=C=NC=O | -37.0 ± 0.7 | 33.1 ± 0.6 |  |
| C#CN(C=O)CN=C=C | -19.6 ± 0.6 | 56.8 ± 0.6 |  |

* * *

Start: O=P(O)(O)OP(=O)(O)OCS

| product | reaction energy (kcal/mol) | barrier (kcal/mol) | kind |
|---|---|---|---|
| O=P([O-])(OCS)O[P+](O)(O)O | 10.6 ± 0.8 | 11.0 ± 0.8 | [1,5] hydrogen shift |
| C=S.O=P(O)(O)OP(=O)(O)O | 16.0 ± 0.8 | 29.2 ± 0.8 |  |
| O=P1(O)OC(S)P(O)(O)(O)O1 | 31.0 ± 0.8 | 64.2 ± 0.8 |  |
| O=P(O)(O)OCOP(=O)(O)S | 17.3 ± 0.8 | 68.1 ± 0.8 |  |

* * *

Start: CCCC(Br)CSC

| product | reaction energy (kcal/mol) | barrier (kcal/mol) | kind |
|---|---|---|---|
| CCCC(CBr)SC | 0.5 ± 0.6 | 40.2 ± 0.6 |  |
| Br.CCC/C=C/SC | 19.6 ± 0.6 | 52.2 ± 0.6 | loss of hydrogen bromide |
| Br.CC/C=C/CSC | 20.1 ± 0.6 | 53.8 ± 0.6 | loss of hydrogen bromide |